Loss of methylamine: 12 computed examples (gas phase, no zero-point energy; products apart; closed-shell steps only; from a machine-learned potential, ±2 kJ/mol)

barrier, reaction energy in kJ/mol
- C=COC(C)C(O)(O)NC → C=COC(C)C(=O)O.CN: 126, 3
- CCC(=O)C(C)(N)NC → CCC(=O)C(C)=N.CN: 212, 59
- CC#CC(C)(N)NC → CC#CC(C)=N.CN: 228, 52
- BN(C)C(N)NC → BN(C)C=N.CN: 234, 38
- CC#CC(C)(N)NC → C=C(N)C#CC.CN: 292, 69
- C/C=C/ONC → CC=C=O.CN: 305, -102
- CN[C@@]1(Cl)CCC[C@H]1C → CC1CCC=C1Cl.CN: 309, 100
- CCN(NC)C(C)C → CCN=C(C)C.CN: 313, -40
- COC(O)(CN)CO → CN.COC(=O)CO: 345, 11
- COC(O)(CN)COC(F)(F)F → CN.COC(=O)COC(F)(F)F: 366, 31
- COC(O)(CN)CN(C)C → CN.COC(=O)CN(C)C: 367, 16
- COC(O)CN → CN.COC=O: 381, 24